Isomers by computed energy, kJ/mol (gas phase, electronic energies; best shapes found; from a machine-learned potential, ±2 kJ/mol)

O=C1OC[Si]1(F)S  0
O=COC[Si](F)=S  1
[O+]#C[Si](F)([S-])CO  11
OC1=[O+]C[Si]1(F)[S-]  63